[R]C=O with cyclopentadiene ([4+2] cycloaddition): calculated barriers for 5 substituents R (electronic energies, gas phase; relative to separate molecules; lowest routes found; from a machine-learned potential)

R = allyl: C1=CCC=C1.C=CCC=O → C=CC[C@H]1O[C@H]2C=C[C@@H]1C2

barrier, eV
C1=CCC=C1.O=CC(F)F → FC(F)[C@H]1O[C@H]2C=C[C@@H]1C2: 0.59 ± 0.03
C1=CCC=C1.C=O → C1=C[C@H]2C[C@@H]1CO2: 0.76 ± 0.01
C1=CCC=C1.C=CCC=O → C=CC[C@H]1O[C@H]2C=C[C@@H]1C2: 0.88 ± 0.02
C1=CCC=C1.O=CC1CC1 → C1=C[C@@H]2C[C@H]1O[C@@H]2C1CC1: 0.96 ± 0.02
C1=CCC=C1.COC=O → CO[C@H]1O[C@H]2C=C[C@@H]1C2: 1.46 ± 0.02